Calculated reactions and barriers (gas phase, electronic energies; machine-learned potential, ±0.5 kcal/mol)

O=C/[CH:2]=N\C=[CH2:1] → O=C[CH:2]1N=C[CH2:1]1 (ring closure (ring of 4)): formed C1–C2; barrier 31 kcal/mol; energy change +3 kcal/mol

C(/N=[CH:2]\[CH:3]=[O:4])=[CH2:1] → C1=N[C@H:2]2[C@@H:3]([CH2:1]1)[O:4]2 (rearrangement): formed C1–C3, C2–O4; barrier 40 kcal/mol; energy change -3 kcal/mol